Loss of carbon monoxide, calculated (gas phase, electronic energies; products apart; closed-shell steps only; from a machine-learned potential, ±0.5 kcal/mol)

reaction energy, barrier in kcal/mol
- CCC1CCOC(=O)[SiH2]1 → CCC1CCO[SiH2]1.[C-]#[O+]: -14.9, 24.4
- CC1C(=S)C1=C=O → CC=C=C=S.[C-]#[O+]: -5.0, 32.6
- CC1C[SiH2]C1=O → CC1C[SiH2]1.[C-]#[O+]: +14.7, 44.2
- CC1C[SiH2]C1=O → C/C=C/[SiH3].[C-]#[O+]: +3.4, 72.7
- O=C=C1NCOCC1=O → O=C1C=NCOC1.[C-]#[O+]: -8.8, 74.3